Computed activation energies (gas phase, no zero-point energy; relative to separate molecules; closed-shell steps only; from a machine-learned potential, ±0.6 kcal/mol)

product, barrier (kcal/mol)

NC(C=O)OO.ON1NN1NP
NC(OO)C(O)[N+]1(NP)[N-]N1O	20
N[C@H](OO)[C@H](O)N(P)N1NN1O	30
C/C=N/OCOC(C)SS
CC#N.CC(OCO)SS	58
C/C=N/OCO.C=CSS	69
C#CCP(C=C)OC
C=C=CC/C=P\OC	25
C=C=CC/C=P/OC	26
C#CC/P=C\C.C=O	52
C#CC/P=C/C.C=O	53
C=C=C.C=C=POC	56
COP1C=C=CC1C	64
C=C(CC)C(C)(S)Br
C=C(CC)[C-](C)[SH+]Br	32
Br.C=C(CC)C(C)=S	34
CC[C@]1(C)S[C@@]1(C)Br	49
CC[C@]1(C)S[C@]1(C)Br	51